Lowest calculated barriers found (gas phase, electronic energies; reactants and products apart; closed-shell steps only)

Reactant: NCC(=O)CNC=O
Product: NCC1(O)CN=CO1
Barrier: 46.7 ± 0.6 kcal/mol
Reaction energy: +7.7 ± 0.6 kcal/mol

Reactant: NCC(=O)CNC=O
Product: NCC(=O)C/N=C/O
Barrier: 50.7 ± 0.6 kcal/mol
Reaction energy: +13.7 ± 0.6 kcal/mol

Reactant: NCC(=O)CNC=O
Product: N/C=C(/O)CNC=O
Barrier: 69.5 ± 0.6 kcal/mol
Reaction energy: +9.1 ± 0.6 kcal/mol

Reactant: NCC(=O)CNC=O
Product: NCC(=O)CN.[C-]#[O+]
Barrier: 88.7 ± 0.6 kcal/mol
Reaction energy: +16.1 ± 0.6 kcal/mol

Reactant: C1=C[SiH2]NN=1.Cl/N=C\C1OO1
Product: O=C/C=N\Cl.O[SiH]1C=C=NN1
Barrier: 7.2 ± 2.2 kcal/mol
Reaction energy: -112.9 ± 0.8 kcal/mol

Reactant: CN=C=CC(C)P
Product: CC1C=[C-][NH+](C)P1
Barrier: 42.2 ± 0.7 kcal/mol
Reaction energy: +27.6 ± 0.5 kcal/mol

Reactant: CN=C=CC(C)P
Product: C/N=C\[C@@H]1P[C@H]1C
Barrier: 43.5 ± 0.6 kcal/mol
Reaction energy: -11.1 ± 0.5 kcal/mol

Reactant: CN=C=CC(C)P
Product: C/N=C/[C@@H]1C[C@@H]1P
Barrier: 62.4 ± 2.1 kcal/mol
Reaction energy: -0.7 ± 0.5 kcal/mol

Reactant: CN=C=CC(C)P
Product: CNC1=CC(C)P1
Barrier: 72.8 ± 0.6 kcal/mol
Reaction energy: -11.1 ± 0.5 kcal/mol

Reactant: C#C/C(P)=C/C.CCC(O)SO
Product: C#C[C@@H](P)[C@H](C)O[C@@H](CC)SO
Barrier: 53.1 ± 0.8 kcal/mol
Reaction energy: -12.1 ± 0.8 kcal/mol

Reactant: CCC(C)(C)C(NC=N)PC
Product: CCC(C)(C)/C=P/C.N=CN
Barrier: 45.5 ± 0.8 kcal/mol
Reaction energy: +17.3 ± 0.8 kcal/mol

Reactant: CCC(C)(C)C(NC=N)PC
Product: C#N.CCC(C)(C)C(N)PC
Barrier: 68.8 ± 0.8 kcal/mol
Reaction energy: +19.7 ± 0.8 kcal/mol

Reactant: CCC(C)(C)C(NC=N)PC
Product: CCC(C)(C)/C=N/C=N.CP
Barrier: 83.0 ± 0.8 kcal/mol
Reaction energy: +24.8 ± 0.8 kcal/mol

Reactant: CCC(C)(C)C(NC=N)PC
Product: CCC(C)C.CP/C=N/C=N
Barrier: 98.0 ± 0.8 kcal/mol
Reaction energy: +25.1 ± 0.8 kcal/mol

Reactant: CCC(C)(C)C(NC=N)PC
Product: C.CC/C(C)=C(\NC=N)PC
Barrier: 109.8 ± 0.8 kcal/mol
Reaction energy: +18.0 ± 0.8 kcal/mol

Reactant: CC1OCP1.O=C1CNSN1
Product: CC1OCP1NSNCC=O
Barrier: 48.9 ± 0.8 kcal/mol
Reaction energy: -13.2 ± 0.8 kcal/mol

Reactant: CC1OCP1.O=C1CNSN1
Product: C[C@@H]1OCP1O[C@H]1CNSN1
Barrier: 50.4 ± 0.8 kcal/mol
Reaction energy: -17.2 ± 0.8 kcal/mol

Reactant: C=NC1=C(Br)C(O)N=N1
Product: C=NC1=NN=C(O)C1Br
Barrier: 26.1 ± 0.6 kcal/mol
Reaction energy: -16.9 ± 0.6 kcal/mol

Reactant: C=NC1=C(Br)C(O)N=N1
Product: C=Nc1n[nH]c(O)c1Br
Barrier: 27.7 ± 0.6 kcal/mol
Reaction energy: -30.3 ± 0.7 kcal/mol

Reactant: C=NC1=C(Br)C(O)N=N1
Product: C=NC1=NN=CC1(O)Br
Barrier: 49.7 ± 0.7 kcal/mol
Reaction energy: -7.2 ± 0.6 kcal/mol

Reactant: CCN1OCC1(C)[SiH3]
Product: C=O.CC/N=C(\C)[SiH3]
Barrier: 34.5 ± 2.1 kcal/mol
Reaction energy: -23.9 ± 0.6 kcal/mol

Reactant: CCN1OCC1(C)[SiH3]
Product: C=O.CC/N=C(/C)[SiH3]
Barrier: 37.4 ± 2.1 kcal/mol
Reaction energy: -25.3 ± 0.6 kcal/mol

Reactant: CCN1OCC1(C)[SiH3]
Product: C=C(C)N(CC)O[SiH3]
Barrier: 61.6 ± 0.6 kcal/mol
Reaction energy: -37.7 ± 0.6 kcal/mol

Reactant: C=C[C@@](N)(C=O)[C@H](C)[SiH2]C
Product: C[C@@H]1[Si@H](C)[C@@H](C)[C@]1(N)C=O
Barrier: 63.0 ± 0.7 kcal/mol
Reaction energy: -8.2 ± 0.7 kcal/mol

Reactant: C=C[C@@](N)(C=O)[C@H](C)[SiH2]C
Product: C[SiH2][C@@H](C)[C@@]1(C=O)N[C@@H]1C
Barrier: 79.5 ± 0.7 kcal/mol
Reaction energy: +4.6 ± 0.7 kcal/mol

Reactant: C=C[C@@](N)(C=O)[C@H](C)[SiH2]C
Product: C=CC(=N)C=O.CC[SiH2]C
Barrier: 99.6 ± 0.8 kcal/mol
Reaction energy: +15.2 ± 0.7 kcal/mol

Reactant: CC/C=C1\COP(C)C1C
Product: CC/C=C(CO)/C(C)=P/C
Barrier: 76.5 ± 0.7 kcal/mol
Reaction energy: +29.6 ± 0.7 kcal/mol

Reactant: CC/C=C1\COP(C)C1C
Product: C.C=CC1=COP(C)C1C
Barrier: 77.6 ± 2.1 kcal/mol
Reaction energy: +12.5 ± 0.7 kcal/mol

Reactant: CC/C=C1\COP(C)C1C
Product: CC/C=C(\C=O)C(C)PC
Barrier: 85.8 ± 2.1 kcal/mol
Reaction energy: +18.7 ± 0.7 kcal/mol

Reactant: CC/C=C1\COP(C)C1C
Product: CCC[C@@]12COP(C1)[C@@H]2C
Barrier: 93.4 ± 0.7 kcal/mol
Reaction energy: +0.5 ± 0.7 kcal/mol

Reactant: C[C@@]12CNC[C@@H](C=N1)O2
Product: C=NCC1(C)NC=CO1
Barrier: 54.6 ± 0.7 kcal/mol
Reaction energy: +19.8 ± 0.6 kcal/mol

Reactant: C[C@@]12CNC[C@@H](C=N1)O2
Product: C=NCC1CN=C(C)O1
Barrier: 55.8 ± 0.6 kcal/mol
Reaction energy: +3.8 ± 0.6 kcal/mol

Reactant: C[C@@]12CNC[C@@H](C=N1)O2
Product: CC1=NC(C=O)CNC1
Barrier: 61.3 ± 0.6 kcal/mol
Reaction energy: +2.3 ± 0.6 kcal/mol

Reactant: C[C@@]12CNC[C@@H](C=N1)O2
Product: CC1(O)CNC=CC=N1
Barrier: 79.2 ± 0.6 kcal/mol
Reaction energy: -3.1 ± 0.7 kcal/mol

Reactant: C[C@@]12CNC[C@@H](C=N1)O2
Product: C=C1CNCC(C=N)O1
Barrier: 80.2 ± 0.7 kcal/mol
Reaction energy: +19.5 ± 0.6 kcal/mol

Reactant: C[C@@]12CNC[C@@H](C=N1)O2
Product: CC12CNCC(=C[N-]1)[OH+]2
Barrier: 87.5 ± 0.6 kcal/mol
Reaction energy: +72.7 ± 0.6 kcal/mol

Reactant: C[C@@]12CNC[C@@H](C=N1)O2
Product: C[C@]12CN3C[C@H](O1)[C@@H]3N2
Barrier: 90.8 ± 0.6 kcal/mol
Reaction energy: +17.4 ± 0.6 kcal/mol

Reactant: C=NSCCl.CCOCO
Product: CCOCOCNSCCl
Barrier: 46.5 ± 0.7 kcal/mol
Reaction energy: -14.8 ± 0.7 kcal/mol